Loss of carbon monoxide: 10 computed examples (electronic energies, gas phase; reactants and products apart; closed-shell steps only; from a machine-learned potential)

barrier, reaction energy in kJ/mol
CN(C)OOO.O[C@@]12N[C@@H]1[SiH2]2>>CN(C)OOO.NC=[SiH2].[C-]#[O+]  98 ± 3  -82 ± 3
CCC(=O)P(Br)C(=O)Br>>CCC(=O)P(Br)Br.[C-]#[O+]  113 ± 3  -40 ± 3
CCC1NOC(=C=O)P1>>CCC1NOC=P1.[C-]#[O+]  216 ± 3  -55 ± 3
CCCNC(=C=O)CO>>CCCNC1CO1.[C-]#[O+]  265 ± 3  28 ± 3
C=C(C)N(C)C(=O)C(=O)Cl>>C=C(C)N(C)C(=O)Cl.[C-]#[O+]  265 ± 3  10 ± 3
CNC1=CCC(=C=O)C1(C)F>>CNC1=CC=CC1(C)F.[C-]#[O+]  309 ± 9  10 ± 3
CCC1(O)CCCC1=O>>CCCC(=O)CC.[C-]#[O+]  321 ± 2  36 ± 2
O=C=C1OCOC1=S>>O=COC=C=S.[C-]#[O+]  338 ± 2  -6 ± 2
CC1=CC(=O)CC1C(=O)F>>CC1=CC(=O)CC1F.[C-]#[O+]  384 ± 3  76 ± 3
C[C@@H](Br)[C@@](C)(C=S)C(=O)F>>C[C@@H](Br)[C@](C)(F)C=S.[C-]#[O+]  395 ± 3  60 ± 3